Isomers by computed energy, kJ/mol (gas phase, no zero-point energy; best shapes found; from a machine-learned potential)

| isomer | energy |
|---|---|
| CCN(S)CN/N=C\N | 0 |
| CCN1CNNC(N)S1 | 4 ± 3 |
| CCN(CNN)SC=N | 27 ± 3 |

| isomer | energy |
|---|---|
| C=C(OB(O)O)SCCCO | 0 |
| O=C(CB(O)O)SCCCO | 5 ± 3 |
| OCCC/[S+]=C(/O)C=[B-](O)O | 59 ± 3 |
| OCCCOC(=S)CB(O)O | 62 ± 3 |

| isomer | energy |
|---|---|
| N=C1N=CCC(F)=N1 | 0 |
| N#C/N=C/CC(=N)F | 36 ± 2 |
| C=C(F)/N=C/N=C=N | 86 ± 2 |
| N#CNC1CC(F)=N1 | 97 ± 2 |
| C=C(F)/N=C\N=C=N | 105 ± 2 |
| N=C=NC1CC(F)=N1 | 109 ± 2 |

| isomer | energy |
|---|---|
| C=C1[C@H]2C[C@](C)(/C2=N/S)P1N | 0 |
| C#CP(N)/C(C)=C(\C=C)NS | 121 ± 3 |
| C#CP(N)C1(C)CC=C1NS | 126 ± 3 |
| CC1=C(NS)C(C=C=PN)C1 | 131 ± 3 |

| isomer | energy |
|---|---|
| C[C@H]1CCC[C@]1(O)N=O | 0 |
| CCCC(C)C(=O)N=O | 55 ± 9 |
| CCCC1(C)C(=O)N1O | 100 ± 9 |
| CCC/C(C)=C(\[O-])[NH+]=O | 119 ± 9 |

| isomer | energy |
|---|---|
| C=C(OB(O)O)SC | 0 |
| CC(=O)SCB(O)O | 7 ± 2 |
| CSC(=O)CB(O)O | 27 ± 2 |
| C/[S+]=C(\O)C=[B-](O)O | 59 ± 2 |
| CSC1(O)CB(O)O1 | 126 ± 2 |

| isomer | energy |
|---|---|
| C=C(C=C(C)C)NC | 0 |
| CN=C1CC(C)(C)C1 | 6 ± 2 |
| CN=C=CC(C)(C)C | 28 ± 2 |
| CNC1=CC(C)(C)C1 | 30 ± 2 |

| isomer | energy |
|---|---|
| C#CCSC(=O)CCOC | 0 |
| C#CCS/C(O)=C/COC | 64 ± 3 |
| C=C=COC(=S)CCOC | 66 ± 3 |
| COCCC1OC=C=CS1 | 115 ± 3 |
| COCCC1(O)C=C=CS1 | 165 ± 9 |

| isomer | energy |
|---|---|
| N=C1SCC1=O | 0 |
| C=C1ONC1=S | 229 ± 2 |
| C1SC2=C1ON2 | 441 ± 2 |

| isomer | energy |
|---|---|
| C#CC(C)(C#C)C(=C)C | 0 |
| C#CC1(C)C=C1C(=C)C | 26 ± 2 |
| C#CC1(C(=C)C)C=C1C | 36 ± 2 |